Isomers, calculated energies in kcal/mol (gas phase, electronic energies; best shapes found)

isomer,energy
C=C1COC/C1=C(/O)CCl,0.0
C=C=C(COC)C(=O)CCl,21.6 ± 0.7
C#C/C(COC)=C(\O)CCl,28.6 ± 0.7
C=C=C(COC)/C(O)=C\Cl,31.9 ± 0.7

isomer,energy
NCC1=CC=CC1,0.0
NCC1C=CC=C1,1.5 ± 0.5
C1=C[C@H]2C[C@@H]1CN2,4.3 ± 0.5
C1=C[C@H]2CN[C@H]2C1,12.4 ± 0.5

isomer,energy
CC(C)C(=N)NS,0.0
CC(C)C(=S)NN,4.0 ± 0.5
CC(C)C1(S)NN1,29.1 ± 0.5
CC(C)/C(S)=[NH+]/[NH-],33.8 ± 0.5

isomer,energy
O=CCCC(=O)O,0.0
O=CCC(O)C=O,25.3 ± 0.3
O=C/C=C/C(O)O,28.0 ± 0.3
C=COC(O)C=O,40.6 ± 0.3
O=CC[C@H]1O[C@@H]1O,43.6 ± 0.3